Loss of acetaldehyde, calculated barrier (electronic energies, gas phase; closed-shell steps only; machine-learned potential)

(barrier; kcal/mol)
- C/N=C(\O)NOC(C)O → CC=O.CN/C(O)=[NH+]\[O-]: 21.2 ± 0.6
- CPNC(C)O → CC=O.CPN: 44.1 ± 0.4
- CC(C)=C=C(C)C(C)O → CC#CC(C)C.CC=O: 44.1 ± 0.4
- C[C@@H](O)O[C@@H](O)S → CC=O.OC(O)S: 47.4 ± 0.5
- C=C(C)[C@@H](OCC)[C@@H](C)NC → CC=O.CNC(C)C=C(C)C: 50.5 ± 0.8
- CSC1OCCO1 → CC=O.CSC=O: 69.1 ± 0.5
- CCOC(O)(O)C(=O)O → CC=O.OC(O)=C(O)O: 69.5 ± 0.4
- CC(C)=C=C(C)C(C)O → CC=C=C(C)C.CC=O: 82.6 ± 0.4